Calculated start, saddle point and product (gas phase, electronic energies; from a machine-learned potential, ±0.7 kcal/mol)

N=C/C(C(N)=S)=C(\N)ON → N=C1SC(N)(ON)/C1=C/N

Start (Å)
N 2.502 -0.262 1.319
C 1.259 0.069 1.287
C 0.399 -0.053 0.125
C 0.830 -0.663 -1.147
N 2.153 -0.740 -1.322
S -0.210 -1.339 -2.273
C -0.893 0.404 0.258
N -1.569 0.545 1.424
O -1.509 0.866 -0.838
N -2.880 0.411 -0.928
H 2.907 -0.043 2.222
H 0.781 0.527 2.156
H 2.763 -0.559 -0.529
H 2.469 -1.278 -2.110
H -1.386 -0.132 2.142
H -2.538 0.790 1.306
H -3.295 1.147 -1.492
H -2.772 -0.393 -1.549

Saddle point (Å), 14.9 kcal/mol above the start
N 2.514 -0.149 1.146
C 1.245 0.155 1.233
C 0.388 -0.015 0.134
C 0.849 -0.685 -1.115
N 2.155 -0.792 -1.202
S -0.284 -1.391 -2.177
C -0.942 0.389 0.251
N -1.675 0.317 1.365
O -1.491 0.950 -0.815
N -2.867 0.533 -1.007
H 3.117 0.041 1.928
H 0.858 0.591 2.149
H 2.722 -0.502 0.058
H 2.424 -1.348 -2.005
H -1.440 -0.382 2.044
H -2.640 0.594 1.287
H -3.208 1.273 -1.612
H -2.712 -0.283 -1.612

Product (Å), +4.9 kcal/mol from the start
N 2.598 0.490 1.137
C 1.253 0.590 1.095
C 0.511 -0.079 0.187
C 0.971 -1.020 -0.807
N 2.165 -1.377 -1.077
S -0.659 -1.462 -1.405
C -0.963 -0.109 -0.047
N -1.780 -0.448 1.056
O -1.399 1.074 -0.645
N -2.755 0.886 -1.090
H 3.124 0.928 1.865
H 0.785 1.241 1.823
H 3.047 -0.140 0.488
H 2.203 -2.073 -1.817
H -1.472 -1.317 1.469
H -2.745 -0.532 0.764
H -3.200 1.763 -0.840
H -2.673 0.882 -2.103

Bond lengths, start to saddle to product (Å; atoms in order): N5–H13 1.02, 1.41, 2.18; N1–H13 1.89, 1.16, 1.01; S6–C7 3.15, 3.08, 1.94


C=CC(CN=C=S)N=C → C=C/C=N\CC(=S)N=C ([3,3] sigmatropic shift)

Start (Å)
C -0.918 0.332 -2.293
C -0.525 0.434 -1.025
C -0.258 -0.751 -0.146
C -1.086 -0.691 1.139
N -0.733 0.450 1.933
C 0.151 1.105 2.383
S 1.226 2.067 3.030
N 1.131 -0.967 0.264
C 2.049 -0.298 -0.297
H -1.053 -0.635 -2.761
H -1.119 1.206 -2.895
H -0.388 1.413 -0.579
H -0.569 -1.661 -0.667
H -0.904 -1.590 1.726
H -2.145 -0.627 0.900
H 3.072 -0.470 0.017
H 1.873 0.437 -1.083

Saddle point (Å), 43.1 kcal/mol above the start
C -1.274 -0.103 -2.420
C -0.481 0.188 -1.388
C -0.010 -0.870 -0.465
C -1.026 -0.464 1.168
N -0.452 0.648 1.609
C 0.770 0.864 1.904
S 1.664 1.594 3.038
N 1.181 -0.899 0.141
C 1.743 0.283 0.475
H -1.601 -1.118 -2.605
H -1.608 0.661 -3.106
H -0.173 1.209 -1.211
H -0.418 -1.855 -0.685
H -0.844 -1.388 1.709
H -2.010 -0.349 0.728
H 2.724 0.200 0.921
H 1.620 1.155 -0.164

Product (Å), +15.1 kcal/mol from the start
C -1.031 -0.188 -2.826
C -0.267 0.075 -1.760
C 0.344 -1.020 -1.004
C -1.393 -0.037 2.151
N -0.596 0.708 1.504
C 0.768 0.672 1.748
S 1.427 1.094 3.173
N 1.137 -0.977 -0.004
C 1.572 0.308 0.521
H -1.200 -1.208 -3.150
H -1.501 0.599 -3.396
H -0.123 1.095 -1.437
H 0.075 -2.017 -1.351
H -1.039 -0.757 2.889
H -2.456 0.048 1.965
H 2.613 0.223 0.817
H 1.478 1.135 -0.190

Bond lengths, start to saddle to product (Å; atoms in order): C3–C4 1.53, 1.97, 3.73; C6–C9 3.57, 1.82, 1.51


CS[C@]1(CN(C)C)C[C@H]1Cl → CS/C(=C\N(C)C)C(C)Cl

Start (Å)
C 1.119 -2.866 -1.246
S -0.192 -1.655 -0.996
C 0.674 -0.325 -0.148
C -0.078 0.975 -0.315
N -1.503 0.808 -0.112
C -2.219 1.991 -0.552
C -1.831 0.503 1.270
C 2.180 -0.242 -0.127
C 1.437 -0.635 1.110
Cl 1.447 0.439 2.499
H 1.602 -3.155 -0.315
H 0.621 -3.743 -1.653
H 1.859 -2.522 -1.964
H 0.072 1.313 -1.342
H 0.356 1.732 0.358
H -1.941 2.887 0.024
H -2.010 2.179 -1.605
H -3.289 1.831 -0.436
H -2.904 0.340 1.352
H -1.323 -0.406 1.581
H -1.545 1.314 1.956
H 2.591 0.759 -0.143
H 2.775 -0.993 -0.623
H 1.471 -1.667 1.424

Saddle point (Å), 59.3 kcal/mol above the start
C 0.171 -3.350 0.394
S -0.336 -2.093 -0.796
C 0.520 -0.674 -0.368
C -0.042 0.639 -0.717
N -1.403 0.838 -0.407
C -2.058 1.898 -1.140
C -1.686 0.875 1.015
C 2.376 0.787 0.021
C 1.897 -0.603 0.168
Cl 1.948 -1.121 1.960
H -0.154 -3.087 1.396
H -0.325 -4.261 0.065
H 1.246 -3.501 0.384
H 0.184 1.002 -1.720
H 0.900 1.292 -0.186
H -1.689 2.896 -0.863
H -1.912 1.754 -2.209
H -3.129 1.864 -0.939
H -2.747 0.713 1.188
H -1.127 0.090 1.521
H -1.402 1.842 1.455
H 2.542 1.378 0.910
H 3.030 0.992 -0.818
H 2.561 -1.311 -0.323

Product (Å), -13.6 kcal/mol from the start
C -0.152 -2.326 1.834
S 0.054 -2.287 0.036
C 0.650 -0.652 -0.267
C -0.108 0.445 -0.517
N -1.455 0.670 -0.584
C -1.874 2.059 -0.547
C -2.443 -0.234 -0.028
C 2.733 0.677 -1.028
C 2.145 -0.540 -0.346
Cl 2.869 -0.614 1.338
H -0.894 -1.598 2.149
H -0.504 -3.327 2.074
H 0.795 -2.139 2.333
H 0.444 1.345 -0.752
H 2.496 1.594 -0.491
H -2.013 2.417 0.479
H -1.132 2.685 -1.036
H -2.819 2.166 -1.077
H -3.423 0.065 -0.398
H -2.244 -1.253 -0.331
H -2.461 -0.183 1.068
H 3.816 0.583 -1.061
H 2.356 0.749 -2.049
H 2.533 -1.446 -0.805

Bond lengths, start to saddle to product (Å; atoms in order): C3–C8 1.51, 2.39, 2.59; C4–H15 1.10, 1.26, 2.85; C8–H15 2.73, 1.57, 1.09